Computed activation energies (electronic energies, gas phase; relative to separate molecules; closed-shell steps only; machine-learned potential, ±0.6 kcal/mol)

# C=C(SC)C(C)(O)CC

| product | barrier (kcal/mol) |
|---|---|
| CCC(C)(SC)C(C)=O | 58 |
| C=C.CS/C(C)=C(\C)O | 60 |
| CC[C@@]1(C)O[C@@]1(C)SC | 62 |
| C=[C-][SH+]C.CCC(C)=O | 73 |
| C=C(SC)/C(C)=C\C.O | 73 |
| C.C=C(SC)C(=O)CC | 87 |
| C=C(SC)C(C)=O.CC | 88 |

* * *

# C#C[C@@H]1CNC[C@@H]1C

| product | barrier (kcal/mol) |
|---|---|
| C=C=CCNCC=C | 51 |
| C=C=CC(C)CN=C | 61 |
| C=C1[C@@H]2CN1C[C@@H]2C | 83 |
| C#CCC(C)CN=C | 100 |
| C#CC(CC)CN=C | 108 |

* * *

# C#CC(N)(O)O.C/C(CO)=N/P

| product | barrier (kcal/mol) |
|---|---|
| CC(/C=C/C(N)(O)O)(CO)N=P | 25 |
| C=C(CO)N(P)C(=C)C(N)(O)O | 41 |